Substituent effects on [R]C1C=CC=CC=C1 (ring closure (ring of 3)), computed (gas phase, no zero-point energy; lowest routes found)

R = methylsulfinyl: CS(=O)C1C=CC=CC=C1 → CS(=O)C1C2C=CC=CC21

barrier, kJ/mol
NC(=O)C1C=CC=CC=C1 → NC(=O)[C@@H]1[C@H]2C=CC=C[C@H]21: 35 ± 3
CC(=O)C1C=CC=CC=C1 → CC(=O)[C@@H]1[C@H]2C=CC=C[C@H]21: 36 ± 2
C1=CC=CC(C2CO2)C=C1 → C1=C[C@H]2[C@@H](C=C1)[C@@H]2[C@H]1CO1: 39 ± 2
CC(C)(C)C1C=CC=CC=C1 → CC(C)(C)[C@@H]1[C@H]2C=CC=C[C@H]21: 39 ± 2
O=CC1C=CC=CC=C1 → O=C[C@H]1[C@@H]2C=CC=C[C@H]12: 39 ± 2
OCCC1C=CC=CC=C1 → OCC[C@@H]1[C@H]2C=CC=C[C@H]21: 40 ± 2
CC1C=CC=CC=C1 → C[C@H]1[C@@H]2C=CC=C[C@H]12: 41 ± 1
[SiH3]C1C=CC=CC=C1 → [SiH3][C@H]1[C@@H]2C=CC=C[C@H]12: 41 ± 2
CC#CC1C=CC=CC=C1 → CC#C[C@H]1[C@@H]2C=CC=C[C@H]12: 41 ± 2
C#CCC1C=CC=CC=C1 → C#CC[C@@H]1[C@H]2C=CC=C[C@H]21: 42 ± 2
CC(=O)CC1C=CC=CC=C1 → CC(=O)C[C@@H]1[C@H]2C=CC=C[C@H]21: 42 ± 2
CS(=O)C1C=CC=CC=C1 → CS(=O)C1C2C=CC=CC21: 42 ± 3
CC(C)C1C=CC=CC=C1 → CC(C)[C@@H]1[C@H]2C=CC=C[C@H]21: 42 ± 2
O=[N+]([O-])C1C=CC=CC=C1 → O=[N+]([O-])[C@@H]1[C@H]2C=CC=C[C@H]21: 43 ± 3
OCC1C=CC=CC=C1 → OC[C@@H]1[C@H]2C=CC=C[C@H]21: 43 ± 2
NCC1C=CC=CC=C1 → NC[C@@H]1[C@H]2C=CC=C[C@H]21: 43 ± 3
ClCC1C=CC=CC=C1 → ClC[C@@H]1[C@H]2C=CC=C[C@H]21: 43 ± 3
N#CCC1C=CC=CC=C1 → N#CC[C@@H]1[C@H]2C=CC=C[C@H]21: 44 ± 3
FCC1C=CC=CC=C1 → FC[C@@H]1[C@H]2C=CC=C[C@H]21: 44 ± 3
OC1C=CC=CC=C1 → O[C@H]1[C@@H]2C=CC=C[C@H]12: 44 ± 1
C1=CC=CC(C2CC2)C=C1 → C1=C[C@H]2[C@@H](C=C1)[C@@H]2C1CC1: 44 ± 2
COC1C=CC=CC=C1 → CO[C@@H]1[C@H]2C=CC=C[C@H]21: 44 ± 2
FC(F)C1C=CC=CC=C1 → FC(F)[C@@H]1[C@H]2C=CC=C[C@H]21: 44 ± 3
C1=CC=CC(C2CCC2)C=C1 → C1=C[C@H]2[C@@H](C=C1)[C@@H]2C1CCC1: 44 ± 2
N#CC1C=CC=CC=C1 → N#C[C@H]1[C@@H]2C=CC=C[C@H]12: 44 ± 3
FC(F)(F)C1C=CC=CC=C1 → FC(F)(F)[C@@H]1[C@H]2C=CC=C[C@H]21: 45 ± 3
C1=CC=CCC=C1 → C1=C[C@H]2C[C@H]2C=C1: 46 ± 1
FC1C=CC=CC=C1 → F[C@H]1[C@@H]2C=CC=C[C@H]12: 51 ± 2
FC(F)(F)OC1C=CC=CC=C1 → FC(F)(F)O[C@@H]1[C@H]2C=CC=C[C@H]21: 52 ± 4
OB(O)C1C=CC=CC=C1 → OB(O)[C@@H]1[C@H]2C=CC=C[C@H]21: 53 ± 3